Calculated barriers (gas phase, no zero-point energy; relative to separate molecules)

From C=C(F)C(=S)Cl.CC(=C=S)OO
→ C/C(OO)=C1/CC(F)=C(Cl)SS1: barrier 18 ± 4 kJ/mol  ([4+2] cycloaddition)
→ C=C(F)/C(Cl)=[S+]\C([S-])=C(\C)OO: barrier 49 ± 9 kJ/mol  (addition)
→ CC1(OO)SC(Cl)=C(F)CC1=S: barrier 49 ± 4 kJ/mol  ([4+2] cycloaddition)

---

From C#CN1CN(C)C=CO1
→ CN1CN=C=CC1C=O: barrier 37 ± 3 kJ/mol  ([3,3] sigmatropic shift)
→ C#C[N-]C/[N+](C)=C\C=O: barrier 84 ± 9 kJ/mol  (ring opening)

---

From CC(=S)C(Br)C1CC1
→ C/C(=C/C1CC1)SBr: barrier 175 ± 9 kJ/mol  ([1,3] shift of a group)
→ CC(=S)[C@@H]1CC[C@H]1Br: barrier 215 ± 2 kJ/mol
→ C/C(S)=C(\Br)C1CC1: barrier 247 ± 2 kJ/mol  ([1,3] hydrogen shift)
→ C=C(S)C(Br)C1CC1: barrier 253 ± 2 kJ/mol  ([1,3] hydrogen shift)

---

From C=NC(C)/C(S)=N/CO
→ C=NC(=S)C(C)N=C.O: barrier 106 ± 3 kJ/mol  (loss of water)

---

From CCSCC(F)OCO
→ C=O.CCSCC(O)F: barrier 216 ± 3 kJ/mol  (loss of formaldehyde)
→ CCS/C=C\OCO.F: barrier 232 ± 3 kJ/mol  (loss of hydrogen fluoride)
→ C=C.OCOC(F)CS: barrier 320 ± 9 kJ/mol  (loss of ethylene)

---

From CC(=O)O[S+](C)/C=C\C#N
→ C/[S+]=C\C(C#N)OC(C)=O: barrier 142 ± 3 kJ/mol  ([3,3] sigmatropic shift)
→ CS[C@@H]1OC(C)=[O+][C@@H]1C#N: barrier 143 ± 3 kJ/mol

---

From C/C=C(\N)P.N=C1CC1(N)F
→ C[C@@H](C(=N)P)[C@@]1(N)C[C@]1(N)F: barrier 100 ± 3 kJ/mol  (addition)

---

From NN1CCPO/C1=C/O
→ N.O=CC1=NCCPO1: barrier 136 ± 3 kJ/mol  (loss of ammonia)